[R]CN=C=O with methaniminium (addition): calculated barriers against R (gas phase, no zero-point energy; relative to the pair in contact; lowest routes found; machine-learned potential, ±0.02 eV)

R = chloromethyl: C=[NH2+].O=C=NCCCl → C=[NH+]/C(O)=N\CCCl

barrier, reaction energy (eV)
H: 1.37, +0.36
fluoro: 1.62, +0.39
chloromethyl: 1.69, +0.44
chloro: 1.76, +0.60
trifluoromethyl: 1.81, +0.65